Isomers by computed energy, kcal/mol (gas phase, no zero-point energy; best shapes found; ±0.6 kcal/mol)

CC1(C)C[BH2-][NH2+]C1O  0.0
CC(C)(C=O)C[BH2-][NH3+]  3.8
CC(C)C[BH2-]/[NH+]=C\O  6.6